Loss of ethylene: 12 computed examples (electronic energies, gas phase; products apart; closed-shell steps only)

(barrier, reaction energy; kcal/mol)
CCN(CC)C(N)(CC)OC>>C=C.CCNC(N)(CC)OC  72.3 ± 0.8  +20.3 ± 0.8
CN(CBr)CCCF>>C=C.CN(CF)CBr  77.4 ± 0.7  +24.1 ± 0.6
C=CC1(C=C=N)NNCC1=C>>C=C.C=C1CNN=C1C=C=N  65.8 ± 0.8  +5.5 ± 0.8
C/C=C1\SN1CC>>C=C.CCC1=NS1  50.4 ± 0.6  +16.5 ± 0.5
O=NC[SiH](Cl)CCF>>C=C.O=NC[SiH](F)Cl  29.7 ± 0.6  -17.2 ± 0.6
C=C(CC=N)C(=C)OCC>>C=C.C=C(CC=N)C(C)=O  50.7 ± 0.7  +7.6 ± 0.7
CCC=C=C(CC)CO>>C=C.CCCC#CCO  58.4 ± 0.4  +28.8 ± 0.4
C=CC(=O)C(N)C(=O)CS>>C=C.NC1C(=O)CSC1=O  68.2 ± 0.8  +2.9 ± 0.7
CCNC(=C(F)F)C(C)C>>C=C.CC(C)C(=N)C(F)F  53.0 ± 0.7  +9.6 ± 0.7
CCSC(=C=O)C#CF>>C=C.O=CC(=S)C#CF  55.5 ± 0.6  +26.6 ± 0.6
CCC/C=N/C(C)CC>>C/C=N/CCCC.C=C  59.5 ± 0.6  +28.2 ± 0.6
C/C=C/C(=O)C(C)(C)CC>>C/C=C/C(O)=C(C)C.C=C  58.7 ± 0.4  +36.1 ± 0.4